Calculated relative energies of isomers, kcal/mol (electronic energies, gas phase; best shapes found)

CCC(=O)[SiH](C)NC  0.0
C/C=C(/OC)[SiH](C)N  6.7 ± 0.6
CC[C@@]1(OC)N[Si@H]1C  33.8 ± 0.6

C=C1NC[C@@H](O)[C@]1(C)S  0.0
CC1=NCCOC1(C)S  0.6 ± 0.7
C/C(S)=C(\C)NCC=O  9.3 ± 0.6
C=COC(C)(S)C(C)=N  16.5 ± 0.6

CNC1CC(=C(N)C(=O)F)C1  0.0
C/N=C/C=C(C)/C(N)=C(/O)F  7.4 ± 0.8
C=C(C/C=N/C)/C(N)=C(/O)F  12.8 ± 0.8
C=C(/C=C\NC)/C(N)=C(/O)F  13.8 ± 0.8
C=C(/C=C/NC)/C(N)=C(/O)F  14.4 ± 0.8
CNC1C=C(/C(N)=C(/O)F)C1  24.8 ± 0.8

CN1CCSC1=O  0.0
C=CN(C)C(O)=S  19.0 ± 0.5
CNC1CSC1=O  23.0 ± 0.5
C/N=C(/O)C1CS1  29.8 ± 0.5
CN1C(=O)C1CS  51.0 ± 0.5
CN1[C@@H]2CS[C@@]21O  57.7 ± 0.5

CC1=CC[C@@H](O)[C@H]1S  0.0
C=C1CC[C@@H](O)[C@H]1S  3.8 ± 0.6
C/C(=C\S)CCC=O  10.3 ± 0.6
C[C@@]1(CS)C[C@@H]1C=O  15.2 ± 0.6
C[C@@]12C[C@@H]1[C@@H](O)[C@H]2S  30.8 ± 0.6

O=[N+]([O-])c1ccc(C[C]O)cc1  0.0
O=NOc1ccc(C[C]O)cc1  3.4 ± 0.8
O=[N+]1OC2C=C(C[C]O)C=C[C-]21  57.7 ± 0.9

CC1CCNCN1C(=O)Cl  0.0
CC(CCNCCl)N=C=O  7.4 ± 0.7
C[C@@H]1C[C@@H]2NCN1[C@@]2(O)Cl  20.6 ± 0.7
C=CCCNC/N=C(\O)Cl  33.0 ± 0.7
C/C=C/CNC/N=C(/O)Cl  33.6 ± 0.7
C=CCCNC/N=C(/O)Cl  33.6 ± 0.7
C[C@@H]1CCN2CN1[C@]2(O)Cl  44.2 ± 0.7

C=C1C(O)=CN=C1OCCC  0.0
C=C=C(N[C]C=O)OCCC  71.4 ± 0.8
C=C=C(NC#CO)OCCC  75.6 ± 0.8
C#C/C(=[NH+]\[C-]=C\O)OCCC  92.6 ± 0.8

C=CC(OC)C(=O)/C=C\C=S  0.0
C=CC(OC)C(=O)C=C=CS  16.0 ± 0.8
C=CC(OC)/C(O)=C/C#CS  19.1 ± 0.8
C=C/C(OC)=C([O-])\C=C\C=[SH+]  25.5 ± 2.2
C=C[C@@H](OC)[C@@]1(O)C=C1C=S  39.2 ± 0.8

CNC(C)N=C=O  0.0
CNC1CC(=O)N1  9.2 ± 0.5
C=C(O)/N=C/NC  15.1 ± 0.5
CNC1CC(O)=N1  24.0 ± 0.5